[R]C=O with pyridine (addition): calculated barriers against R (electronic energies, gas phase; relative to separate molecules; closed-shell steps only; lowest routes found; ±0.8 kcal/mol)

R = cyano: N#CC=O.c1ccncc1 → N#CC(=O)N1C=CCC=C1

R,barrier relative to R = H / kcal/mol,reaction energy / kcal/mol
cyano,-1,-12
methoxymethyl,3,-9
H,0,-13
cyclopropyl,4,-8
2-hydroxyethyl,4,-10
(R = H: 62 kcal/mol)